Computed reactions and their energies (electronic energies, gas phase; relative to separate molecules; closed-shell steps only; ±0.8 kcal/mol)

From C#CN1C=NN1.CB1CSS1

| product | reaction energy (kcal/mol) | kind |
|---|---|---|
| CB1CC(c2ncn[nH]2)SS1 | -138.9 |  |